Calculated reactions, lowest barriers found (gas phase, no zero-point energy; reactants and products apart; closed-shell steps only; from a machine-learned potential)

product, barrier, reaction energy (kcal/mol)

Start: CC(=O)O[C@H]1CC[C@H]1C(F)(F)F
CC(=O)O.FC(F)(F)C1C=CC1	56.9 ± 0.8	+20.3 ± 0.8  (loss of acetic acid)
CC(=O)CCC(C=O)C(F)(F)F	78.5 ± 0.8	+0.5 ± 0.8
CC(=O)O.FC(F)(F)C1=CCC1	82.6 ± 0.9	+22.1 ± 0.8  (loss of acetic acid)
C=C(OC(C)=O)C(C)C(F)(F)F	87.7 ± 2.2	-1.5 ± 0.8
CC(=O)OCC/C=C/C(F)(F)F	90.0 ± 2.2	-0.1 ± 0.8
CC(=O)O[C@H]1CC[C@@H](F)C1(F)F	100.1 ± 0.8	-4.4 ± 0.8

Start: O=C=CC1CS1.OC1CS1
O=C1SC[C@H](O)[C@H]1[C@@H]1CS1	23.7 ± 0.8	-54.0 ± 0.7
O=C(C[C@H]1CS1)O[C@@H]1CS1	37.4 ± 0.7	-37.5 ± 0.7  (addition)
O=C1CS[C@H](O)[C@H]1[C@H]1CS1	50.9 ± 0.7	-47.1 ± 0.7

Start: C=CC1(N)CNCO1
C/C=C(/N)CNC=O	45.3 ± 0.6	-17.3 ± 0.6
C=CC(=N)CNCO	49.9 ± 0.6	+7.0 ± 0.6
C=CC(N)(O)CN=C	54.5 ± 0.6	+6.9 ± 0.6
C=C=C(N)CNCO	66.2 ± 0.6	+25.1 ± 0.6
C=[C-]C1([NH3+])CNCO1	76.6 ± 0.6	+72.6 ± 0.6  ([1,3] hydrogen shift)
C[C@H]1N2CO[C@@]1(N)C2	96.0 ± 0.6	+19.3 ± 0.6

Start: C=C/C=C(\NC)OC
C/C=C\C(=N\C)OC	26.0 ± 0.6	-4.3 ± 0.6  ([1,5] hydrogen shift)
CC/C=C\C(=N)OC	66.9 ± 0.6	-16.1 ± 0.6  ([1,5] shift of a group)

Start: CC(=O)OC1CCC1
C1=CCC1.CC(=O)O	54.7 ± 0.3	+21.9 ± 0.3  (loss of acetic acid)
C=C.C=COC(C)=O	68.1 ± 2.0	+24.8 ± 0.3  (retro-[2+2] cycloaddition)
C=C(O)OC1CCC1	73.6 ± 0.3	+25.8 ± 0.3  ([1,3] hydrogen shift)
C=C=O.OC1CCC1	76.4 ± 0.3	+40.6 ± 0.3  (loss of ketene)
CC(=O)CCCC=O	76.4 ± 0.3	-2.7 ± 0.3
C=CC(C)OC(C)=O	80.7 ± 2.0	-3.3 ± 0.3
C=C(CC)OC(C)=O	86.9 ± 2.0	-3.1 ± 0.3
C[C@]1(O)O[C@@H]2C[C@H]1C2	101.2 ± 0.3	+17.7 ± 0.3
CC(=O)[C@@H]1C[C@H](O)C1	113.6 ± 0.3	+10.2 ± 0.3

Start: C/N=C(/NC)C(C)CS
C=N/C(=C/C)NC.CS	76.6 ± 0.6	+31.8 ± 0.6  (loss of methanethiol)
C=S.CC/C(=N\C)NC	79.5 ± 0.6	+27.1 ± 0.6
C.C=N/C(=C/CS)NC	84.1 ± 0.6	+26.6 ± 0.6  (loss of methane)
CCCS.CN=C=NC	96.8 ± 0.6	+23.0 ± 0.6